Addition, calculated (electronic energies, gas phase; relative to separate molecules; closed-shell steps only; machine-learned potential)

barrier, reaction energy in eV
C#CC1CCC1.COCC1OP1 → C=C(C1CCC1)P1OC1COC: 1.08 ± 0.04, -1.89 ± 0.04
B.C=NCOc1ccccc1 → BC1C=CCC=C1OCN=C: 1.63 ± 0.04, -0.05 ± 0.03
C/N=C/C(C)=O.C=CO → C=N[C@@H](C(C)=O)[C@H](C)O: 1.40 ± 0.03, -0.95 ± 0.03
C=NCC#N.F → N#CCNCF: 1.55 ± 0.02, -0.59 ± 0.02
C/N=C/C(F)F.C=CC(=C)OC → C=C[C@@](C)(OC)[C@@H](N=C)C(F)F: 1.62 ± 0.04, -0.66 ± 0.04
C=NC[Si](C)(C)C.O → CN(O)C[Si](C)(C)C: 3.55 ± 0.02, 0.99 ± 0.02